Substituent effects on [R]CSSCC, calculated (electronic energies, gas phase; products apart; closed-shell steps only; lowest routes found)

R = 4-chlorophenyl: CCSSCc1ccc(Cl)cc1 → CC=S.SCc1ccc(Cl)cc1

| R | barrier (kcal/mol) | reaction energy (kcal/mol) |
|---|---|---|
| H | 72.1 ± 0.4 | 27.8 ± 0.4 |
| 4-(trifluoromethyl)phenyl | 73.8 ± 1.1 | 28.6 ± 1.1 |
| 4-methylphenyl | 74.1 ± 0.9 | 29.9 ± 0.8 |
| 4-chlorophenyl | 74.4 ± 0.8 | 29.9 ± 0.8 |
| methoxy | 75.2 ± 0.5 | 28.3 ± 0.5 |